Calculated relative energies of isomers, kcal/mol (gas phase, electronic energies; best shapes found)

| isomer | energy |
|---|---|
| CP1CNC(=P)CC1(C)C | 0.0 |
| CP1CNC(P)=CC1(C)C | 4.2 ± 0.7 |
| C=N/C(P)=C\C(C)(C)PC | 29.0 ± 0.7 |
| CP1C[NH2+]C(=P)[CH-]C1(C)C | 44.7 ± 0.7 |

| isomer | energy |
|---|---|
| C=C1CSCC(C)C1=O | 0.0 |
| C[C@@H]1C(=O)[C@@]2(C)C[C@@H]1S2 | 1.5 ± 0.6 |
| C=C(C)C(=O)/C(C)=C\S | 14.9 ± 0.6 |
| C=C(C)C(=O)C(C)C=S | 15.0 ± 0.6 |
| CC(C)=C([O-])C(C)C#[S+] | 64.2 ± 2.1 |
| CC1=C2O[C@@H](SC1)[C@@H]2C | 70.7 ± 0.6 |

| isomer | energy |
|---|---|
| C=CC1=C(N)CCC1 | 0.0 |
| NC12CC=C1CCC2 | 26.7 ± 0.6 |
| C=CC1(N)CCC1=C | 30.7 ± 0.6 |
| CCCC1=CC=C1N | 61.5 ± 0.6 |

| isomer | energy |
|---|---|
| C[C@@H](O)[C@](C)(C=S)NCCO | 0.0 |
| C[C@@H](OCCO)[C@@](C)(N)C=S | 1.1 ± 0.8 |
| CC1OC(CO)[SH+][CH-]C1(C)N | 42.6 ± 0.8 |